Isomers, calculated energies in eV (electronic energies, gas phase; best shapes found)

isomer,energy
C=C(O)/C(C)=C(/C)F,0.00
C=C(O)C(=C)C(C)F,0.05 ± 0.02
C[C@H](F)[C@@]1(C)CC1=O,0.59 ± 0.02
C#C[C@@](C)(O)[C@H](C)F,0.76 ± 0.02
C=C1O[C@@]1(C)[C@H](C)F,0.86 ± 0.02

---

isomer,energy
CB(C)C(C(=O)S)=C(C)C,0.00
CC(C)C12C(=O)[S+]1[B-]2(C)C,0.09 ± 0.03
CB(C)C(C(O)=S)=C(C)C,0.11 ± 0.03

---

isomer,energy
CC(=O)C=C=C(C)C,0.00
CC#CC(O)=C(C)C,0.51 ± 0.01
CC(C)=C=C=C(C)O,0.88 ± 0.01

---

isomer,energy
CCO/C(Cl)=C\N=C=NC,0.00
C=NC1=N[C@@H]1[C@H](Cl)OCC,0.90 ± 0.03
CCOC(Cl)/C=N\C1=NC1,0.96 ± 0.03